Substituent effects on [R]COP(=O)(O)OC ([1,3] hydrogen shift), computed (gas phase, no zero-point energy; lowest routes found; ±3 kJ/mol)

R = isopropyl: COP(=O)(O)OCC(C)C → C[OH+]P(=O)([O-])OCC(C)C

R,barrier / kJ/mol,reaction energy / kJ/mol
methoxymethyl,172,123
difluoromethyl,177,124
2-hydroxyethyl,182,130
isopropyl,187,129
amino,190,107